Calculated start, saddle point and product (gas phase, electronic energies; machine-learned potential, ±2 kJ/mol)

C[S-].ClCC1CS1 → C=CCSSC.[Cl-]

15
reactant, positions in Å
C -0.84 0.44 -0.77
S 0.61 1.25 -0.14
C -1.19 1.30 0.40
C -1.47 0.64 1.69
Cl -3.22 0.08 1.83
H -1.15 0.76 -1.75
H -0.88 -0.64 -0.62
H -1.72 2.22 0.20
H -1.33 1.30 2.54
H -0.87 -0.25 1.81
C 2.31 -1.51 -0.97
S 2.62 0.09 -1.78
H 2.08 -1.37 0.09
H 1.46 -2.03 -1.43
H 3.18 -2.17 -1.04

15
transition state, 3 kJ/mol above the reactant
C -0.84 0.46 -0.76
S 0.72 1.11 -0.22
C -1.22 1.32 0.38
C -1.49 0.71 1.67
Cl -3.27 -0.00 1.84
H -1.15 0.78 -1.75
H -0.96 -0.61 -0.62
H -1.65 2.29 0.17
H -1.46 1.40 2.51
H -0.88 -0.16 1.85
C 2.34 -1.56 -0.95
S 2.52 0.09 -1.68
H 2.17 -1.48 0.13
H 1.50 -2.10 -1.38
H 3.24 -2.15 -1.12

15
product, -168 kJ/mol relative to the reactant
C -0.17 0.82 -0.71
S 1.56 0.82 -0.11
C -0.89 1.95 -0.06
C -1.87 1.75 0.82
Cl -1.86 -1.95 0.69
H -0.13 0.92 -1.79
H -0.63 -0.13 -0.43
H -0.59 2.96 -0.33
H -2.39 2.58 1.28
H -2.16 0.73 1.09
C 1.68 -2.17 0.02
S 2.32 -0.83 -1.03
H 2.16 -2.13 0.99
H 0.60 -2.11 0.12
H 1.96 -3.09 -0.49

Bond lengths, start to saddle to product (Å; atoms in order): S2-C3 1.88, 2.04, 2.70; C4-Cl5 1.84, 1.93, 3.70; S2-S12 2.84, 2.53, 2.03